Easiest reactions found, calculated (gas phase, electronic energies; reactants and products apart)

From CCN(C(=O)O)C(C)C

| product | barrier (kcal/mol) | reaction energy (kcal/mol) | kind |
|---|---|---|---|
| CCNC(C)C.O=C=O | 41.9 ± 0.6 | +5.2 ± 0.6 | loss of carbon dioxide |
| C=CC.CCN=C(O)O | 62.5 ± 0.6 | +40.2 ± 0.6 | loss of propene |
| C=C.CC(C)N=C(O)O | 64.4 ± 0.6 | +40.2 ± 0.6 | loss of ethylene |
| C=C.CC(C)NC(=O)O | 85.5 ± 0.6 | +19.9 ± 0.6 | loss of ethylene |
| CC(C)N1CCC1(O)O | 92.5 ± 0.6 | +32.5 ± 0.6 |  |
| CCN=C(C)C.O=CO | 96.0 ± 0.6 | +29.8 ± 0.6 | loss of formic acid |
| CCCN(CC)C(=O)O | 101.6 ± 0.6 | +1.0 ± 0.6 |  |

From O=C(O)NCF

| product | barrier (kcal/mol) | reaction energy (kcal/mol) | kind |
|---|---|---|---|
| C=N.F.O=C=O | 33.4 ± 0.4 | +19.0 ± 0.4 |  |
| NCF.O=C=O | 48.8 ± 0.4 | +0.5 ± 0.4 | loss of carbon dioxide |
| OC(O)=NCF | 52.9 ± 0.4 | +19.4 ± 0.4 | [1,3] hydrogen shift |
| C=NC(=O)O.F | 58.4 ± 0.5 | +25.3 ± 0.4 | loss of hydrogen fluoride |
| O.O=C=NCF | 59.9 ± 0.4 | +25.8 ± 0.4 | loss of water |
| C=N.O=C(O)F | 62.5 ± 0.4 | +29.6 ± 0.4 |  |
| N=C(O)OCF | 84.0 ± 0.4 | +24.4 ± 0.4 | [1,3] shift of a group |

From C[Si](C)(C)N(C(=O)O)C(F)(F)F

| product | barrier (kcal/mol) | reaction energy (kcal/mol) | kind |
|---|---|---|---|
| C[Si](C)(C)O/C(O)=N/C(F)(F)F | 19.9 ± 0.8 | +0.3 ± 0.8 | [1,3] shift of a group |
| C[Si](C)(C)O.O=C=NC(F)(F)F | 31.4 ± 0.8 | +11.7 ± 0.8 |  |
| C[Si](C)(C)NC(F)(F)F.O=C=O | 44.0 ± 0.8 | -7.2 ± 0.8 | loss of carbon dioxide |
| C[Si](C)(C)N=C(F)F.O=C(O)F | 67.5 ± 0.8 | +24.7 ± 0.8 |  |
| C=[Si](C)C.OC(O)=NC(F)(F)F | 79.3 ± 0.8 | +80.1 ± 0.8 |  |
| C[Si](C)(C)/N=C(\O)OC(F)(F)F | 82.0 ± 0.9 | +19.2 ± 0.8 | [1,3] shift of a group |

From COCC(O)(O)NS

| product | barrier (kcal/mol) | reaction energy (kcal/mol) | kind |
|---|---|---|---|
| COCC(=O)NS.O | 39.8 ± 0.6 | +1.3 ± 0.6 | loss of water |
| COCC(=O)O.NS | 44.8 ± 0.6 | +3.3 ± 0.6 |  |
| COC/C(O)=N/S.O | 52.8 ± 0.6 | +11.2 ± 0.6 | loss of water |
| COC/C(O)=N\S.O | 54.6 ± 0.6 | +11.1 ± 0.6 | loss of water |
| COC=C(O)O.NS | 74.1 ± 0.6 | +27.7 ± 0.6 |  |
| CSNC(O)(O)CO | 78.5 ± 0.6 | -12.7 ± 0.6 |  |

From CC1=N[C@@H](Cl)[C@H](C)[SiH2]1

| product | barrier (kcal/mol) | reaction energy (kcal/mol) | kind |
|---|---|---|---|
| CC1=CN=C(C)[SiH2]1.Cl | 48.7 ± 0.6 | +15.8 ± 0.6 | loss of hydrogen chloride |
| CC1=[SiH]C(C)C=N1.Cl | 51.4 ± 0.6 | +38.3 ± 0.6 | loss of hydrogen chloride |
| C=C1N[C@@H](Cl)[C@H](C)[SiH2]1 | 67.4 ± 0.6 | +0.4 ± 0.6 | [1,3] hydrogen shift |

From CCC(C)(C)/C(C=O)=C(/C)F

| product | barrier (kcal/mol) | reaction energy (kcal/mol) | kind |
|---|---|---|---|
| C=C(F)/C(=C\O)C(C)(C)CC | 27.9 ± 0.8 | +6.1 ± 0.8 | [1,5] hydrogen shift |
| C=C(C)CC.CC(F)=C=CO | 70.7 ± 0.8 | +44.9 ± 0.8 |  |
| CCC(C)(C)[C@@]1(C=O)C[C@H]1F | 71.4 ± 2.1 | +11.1 ± 0.8 |  |
| CC1(C)CCC(C)(F)/C1=C\O | 79.7 ± 0.9 | -15.0 ± 0.8 |  |
| CC(F)=C=C=O.CCC(C)C | 90.3 ± 0.8 | +30.0 ± 0.8 |  |

From C/C=C(/C=O)C(=O)C(=O)Cl

| product | barrier (kcal/mol) | reaction energy (kcal/mol) | kind |
|---|---|---|---|
| CC=C=C(O)C(=O)Cl.[C-]#[O+] | 48.0 ± 0.8 | +15.9 ± 0.7 | loss of carbon monoxide |

From CC/C=C\F.CC1(O)C=C1

| product | barrier (kcal/mol) | reaction energy (kcal/mol) | kind |
|---|---|---|---|
| CCCC(F)OC1(C)C=C1 | 54.5 ± 0.7 | -25.3 ± 0.7 | addition |
| CCC(CF)OC1(C)C=C1 | 58.7 ± 0.8 | -15.7 ± 0.7 | addition |